Isomers by computed energy, kcal/mol (electronic energies, gas phase; best shapes found; ±0.7 kcal/mol)

CCC1=C(C)CCNN1  0
C=C/C(C)=C(/CC)NN  15
CCC1=C(C)[CH-]CN[NH2+]1  60

C[Si](C)(C)C1CC=CCCC1  0
C=CCCC1CCC[Si]1(C)C  5
C=CCCC(C=C)[Si](C)(C)C  17